Computed reactant, transition state and product (electronic energies, gas phase; from a machine-learned potential, ±0.7 kcal/mol)

CC[C@]12[C]NO[C@@]1(C)O2 → CCC(=C=N)OC(C)=O

Start (Å)
C 1.90 0.70 -0.97
C 1.44 0.32 0.44
C 0.27 -0.60 0.39
C 0.34 -1.92 -0.33
N -0.87 -2.17 -0.60
O -1.93 -1.19 -0.20
C -1.16 -0.25 0.46
C -1.80 1.10 0.53
O -0.51 -0.75 1.61
H 2.16 -0.19 -1.54
H 2.78 1.34 -0.92
H 1.12 1.24 -1.50
H 2.25 -0.18 0.98
H 1.17 1.21 1.01
H -1.31 -2.99 -0.98
H -2.70 1.05 1.15
H -1.11 1.81 0.96
H -2.08 1.43 -0.47

Saddle point (Å), 0.4 kcal/mol above the start
C 1.61 0.18 -1.58
C 1.46 -0.37 -0.17
C 0.05 -0.71 0.14
C -0.74 -1.62 -0.75
N -1.94 -1.36 -0.60
O -2.25 -0.16 0.52
C -0.97 0.11 0.87
C -0.75 1.49 1.40
O -0.29 -0.97 1.52
H 1.26 -0.54 -2.32
H 2.65 0.41 -1.81
H 1.03 1.10 -1.71
H 2.07 -1.27 -0.04
H 1.81 0.35 0.57
H -2.82 -1.78 -0.84
H -1.09 2.22 0.67
H -1.31 1.62 2.32
H 0.30 1.64 1.62

Product (Å), -57.7 kcal/mol from the start
C 2.09 -0.64 -1.12
C 1.37 -0.60 0.22
C -0.11 -0.61 0.09
C -0.78 -0.65 -1.05
N -1.40 -0.49 -2.09
O -2.02 0.35 2.82
C -1.44 0.44 1.78
C -1.34 1.70 0.96
O -0.83 -0.69 1.29
H 1.88 -1.57 -1.65
H 3.17 -0.57 -0.98
H 1.78 0.18 -1.76
H 1.67 -1.44 0.84
H 1.66 0.30 0.77
H -1.67 -1.35 -2.56
H -1.90 1.59 0.03
H -1.75 2.51 1.55
H -0.30 1.91 0.69

Changing bonds at start, saddle and product (Å; atoms numbered as listed): C3–C7 1.48, 1.50, 2.39; N5–O6 1.50, 1.66, 5.02


CCSC(COCS)C(=O)F → C=S.CCSC(CO)C(=O)F

Start (Å)
C 1.52 -2.77 -0.86
C 0.73 -1.52 -1.18
S 1.54 -0.11 -0.38
C 0.33 1.20 -0.75
C -0.62 1.47 0.40
O -1.45 0.33 0.52
C -2.31 0.39 1.63
S -1.49 0.22 3.24
C 1.09 2.44 -1.11
O 1.29 3.38 -0.42
F 1.56 2.39 -2.37
H 1.06 -3.64 -1.34
H 1.55 -2.95 0.21
H 2.55 -2.69 -1.22
H 0.70 -1.34 -2.25
H -0.29 -1.58 -0.79
H -0.23 0.88 -1.63
H -1.23 2.35 0.19
H -0.06 1.64 1.32
H -3.03 -0.41 1.51
H -2.83 1.34 1.68
H -1.09 -1.04 3.05

Saddle point (Å), 42.1 kcal/mol above the start
C 1.67 -2.82 -0.44
C 0.83 -1.64 -0.91
S 1.46 -0.14 -0.11
C 0.29 1.09 -0.78
C -0.74 1.52 0.25
O -1.50 0.35 0.61
C -2.50 0.58 1.78
S -1.67 -0.39 3.01
C 1.07 2.28 -1.25
O 1.13 3.34 -0.73
F 1.72 2.03 -2.39
H 1.31 -3.73 -0.91
H 1.61 -2.94 0.63
H 2.72 -2.68 -0.71
H 0.90 -1.51 -1.99
H -0.21 -1.78 -0.64
H -0.20 0.63 -1.64
H -1.43 2.25 -0.17
H -0.26 1.93 1.14
H -3.44 0.20 1.41
H -2.53 1.66 1.94
H -0.95 -0.27 1.37

Product (Å), 14.5 kcal/mol from the start
C 2.02 -2.73 -0.85
C 1.17 -1.58 -1.37
S 1.17 -0.24 -0.15
C 0.07 0.96 -0.94
C -0.71 1.71 0.13
O -1.59 0.84 0.81
C -2.95 0.50 3.42
S -2.20 -0.43 4.51
C 0.88 1.90 -1.79
O 1.11 3.04 -1.59
F 1.36 1.27 -2.88
H 2.03 -3.53 -1.58
H 1.61 -3.11 0.08
H 3.04 -2.41 -0.67
H 1.58 -1.19 -2.31
H 0.14 -1.89 -1.54
H -0.62 0.41 -1.58
H -1.32 2.48 -0.33
H -0.01 2.19 0.82
H -3.58 0.08 2.65
H -2.85 1.58 3.42
H -1.06 0.13 1.18

Bond lengths, start to saddle to product (Å; atoms in order): O6–C7 1.40, 1.55, 2.96; S8–H22 1.34, 1.79, 3.55; O6–H22 2.90, 1.13, 0.96